Lowest calculated barriers found (electronic energies, gas phase; products apart; closed-shell steps only)

Reactions of FC(F)(F)CCCl
- C=CC(F)(F)F.Cl: activation energy 277 ± 2 kJ/mol, reaction energy 87 ± 2 kJ/mol
- F.FC(F)=CCCl: activation energy 311 ± 2 kJ/mol, reaction energy 133 ± 2 kJ/mol
- F.FC1(F)CC1Cl: activation energy 432 ± 2 kJ/mol, reaction energy 182 ± 2 kJ/mol
- FC(F)C(F)CCl: activation energy 461 ± 2 kJ/mol, reaction energy 66 ± 2 kJ/mol
- C=C.FC(F)(F)Cl: activation energy 487 ± 9 kJ/mol, reaction energy 146 ± 2 kJ/mol
- FCC(F)(F)CCl: activation energy 487 ± 2 kJ/mol, reaction energy 66 ± 2 kJ/mol
Reactions of CC(C)(C)CC(Cl)CF
- CC(C)(C)/C=C/CF.Cl: activation energy 240 ± 3 kJ/mol, reaction energy 74 ± 3 kJ/mol
- CC(C)(C)C/C=C\F.Cl: activation energy 253 ± 3 kJ/mol, reaction energy 71 ± 3 kJ/mol
- CC(C)(C)C/C=C/F.Cl: activation energy 258 ± 3 kJ/mol, reaction energy 73 ± 3 kJ/mol
- C=C(Cl)CC(C)(C)C.F: activation energy 279 ± 3 kJ/mol, reaction energy 46 ± 3 kJ/mol
- C=C(C)C.CC(Cl)CF: activation energy 462 ± 3 kJ/mol, reaction energy 87 ± 3 kJ/mol
Reactions of CC(Cl)Cc1ccco1
- C/C=C/c1ccco1.Cl: activation energy 239 ± 3 kJ/mol, reaction energy 69 ± 3 kJ/mol
- C=CCc1ccco1.Cl: activation energy 242 ± 3 kJ/mol, reaction energy 93 ± 3 kJ/mol
- Cl[C@@H]1C[C@@]2(C=CCO2)C1: activation energy 322 ± 3 kJ/mol, reaction energy 104 ± 3 kJ/mol
- C[C@]1(Cl)C[C@@]12C=CCO2: activation energy 345 ± 3 kJ/mol, reaction energy 130 ± 3 kJ/mol
- C=C=CC(=O)CC(C)Cl: activation energy 389 ± 3 kJ/mol, reaction energy 115 ± 3 kJ/mol
- CC(Cl)/C=C1/C=CCO1: activation energy 395 ± 3 kJ/mol, reaction energy 60 ± 3 kJ/mol
Reactions of Cl[C@H](COc1ccccc1)[C@H]1CO1
- C=C(Cl)C1CO1.O=C1C=CC=CC1: activation energy 254 ± 4 kJ/mol, reaction energy 137 ± 4 kJ/mol
- CC(=O)C(Cl)COc1ccccc1: activation energy 258 ± 9 kJ/mol, reaction energy -113 ± 4 kJ/mol
- C(=C\C1CO1)/Oc1ccccc1.Cl: activation energy 263 ± 4 kJ/mol, reaction energy 70 ± 4 kJ/mol
- O=CCC(Cl)COc1ccccc1: activation energy 264 ± 9 kJ/mol, reaction energy -94 ± 4 kJ/mol
- OC/C=C(/Cl)COc1ccccc1: activation energy 273 ± 4 kJ/mol, reaction energy -35 ± 4 kJ/mol
- Cl[C@H](COC1=C=CC=CC1)[C@H]1CO1: activation energy 475 ± 4 kJ/mol, reaction energy 300 ± 4 kJ/mol
Reactions of C=C(C)CC(Cl)C(=O)O
- CC1(C)CC(Cl)C(=O)O1: activation energy 213 ± 3 kJ/mol, reaction energy -48 ± 3 kJ/mol
- C=C(C)CO/C(O)=C/Cl: activation energy 255 ± 3 kJ/mol, reaction energy 140 ± 3 kJ/mol
- C[C@H]1COC(=O)[C@@H](Cl)C1: activation energy 273 ± 3 kJ/mol, reaction energy -14 ± 3 kJ/mol
- C[C@H]1COC(=O)[C@H](Cl)C1: activation energy 280 ± 3 kJ/mol, reaction energy -16 ± 3 kJ/mol
- CC1(C)CC(Cl)=C(O)O1: activation energy 288 ± 3 kJ/mol, reaction energy 43 ± 3 kJ/mol
- C=C(C)CC(Cl)=C(O)O: activation energy 315 ± 3 kJ/mol, reaction energy 88 ± 3 kJ/mol
- C=C(C)CCCl.O=C=O: activation energy 318 ± 3 kJ/mol, reaction energy -33 ± 3 kJ/mol
- CC1=CC(O)(O)C(Cl)C1: activation energy 322 ± 3 kJ/mol, reaction energy 9 ± 3 kJ/mol
- C=C1CO[C@H](O)[C@@H](Cl)C1: activation energy 330 ± 3 kJ/mol, reaction energy 62 ± 3 kJ/mol
Reactions of OC(Cl)Cc1ccc(F)cc1
- Cl.O=CCc1ccc(F)cc1: activation energy 149 ± 3 kJ/mol, reaction energy 53 ± 3 kJ/mol
- C=C1C=CC(F)=CC1.O=CCl: activation energy 257 ± 3 kJ/mol, reaction energy 187 ± 3 kJ/mol
- FC1=C[C@H]2O[C@@H](Cl)C[C@@H]2C=C1: activation energy 363 ± 3 kJ/mol, reaction energy 137 ± 3 kJ/mol
- OC(Cl)CC1=CCC(F)=C=C1: activation energy 454 ± 3 kJ/mol, reaction energy 317 ± 3 kJ/mol